Lowest calculated barriers found (gas phase, no zero-point energy; reactants and products apart; from a machine-learned potential)

# BNN(C)C(=C)C(=C)S
- C=C(S)C1=[N+](C)N[BH2-]C1: barrier 96 ± 3 kJ/mol; ΔE = 34 ± 3 kJ/mol  (ring closure (ring of 5))
- BNN(C)C(=C)C(C)=S: barrier 222 ± 3 kJ/mol; ΔE = -15 ± 3 kJ/mol  ([1,3] hydrogen shift)
- C/C(S)=C1\CBNN1C: barrier 232 ± 3 kJ/mol; ΔE = -112 ± 3 kJ/mol
- BN[NH+](C)C1=C([S-])CC1: barrier 256 ± 3 kJ/mol; ΔE = 104 ± 3 kJ/mol
- BNN(C)C1CCC1=S: barrier 265 ± 9 kJ/mol; ΔE = 6 ± 3 kJ/mol
- CC1=C(S)CBNN1C: barrier 272 ± 3 kJ/mol; ΔE = -128 ± 3 kJ/mol
# C=CCOCF.[C-]#[N+][SiH]=C=O
- CC(C#[N+][Si]#C[O-])COCF: barrier 105 ± 9 kJ/mol; ΔE = -59 ± 3 kJ/mol  (addition)
- FCO/C=C\CN1C=[SiH]1.[C-]#[O+]: barrier 193 ± 4 kJ/mol; ΔE = 64 ± 3 kJ/mol
- [C-]#[N+][Si](=C=O)C(C)COCF: barrier 238 ± 3 kJ/mol; ΔE = -132 ± 3 kJ/mol  (addition)
# FC1=COC(=S)SC1
- C=C(F)C=O.S=C=S: barrier 144 ± 2 kJ/mol; ΔE = -15 ± 2 kJ/mol  (retro-[4+2] cycloaddition)
- C=C(F)C1OC(=S)S1: barrier 212 ± 2 kJ/mol; ΔE = 20 ± 2 kJ/mol  ([3,3] sigmatropic shift)
- F/C(C=S)=C/OC=S: barrier 300 ± 9 kJ/mol; ΔE = 68 ± 2 kJ/mol
- FC1=CS[C@@]2(S)O[C@@H]12: barrier 309 ± 9 kJ/mol; ΔE = 63 ± 2 kJ/mol
- F/C=C1\CSC(=S)O1: barrier 431 ± 2 kJ/mol; ΔE = -19 ± 2 kJ/mol
# C=CC(N)(N)S.N[Si]1(CS)CN1
- NC(N)(S)[C@@H]1CCN[Si@]1(N)CS: barrier 129 ± 4 kJ/mol; ΔE = -269 ± 4 kJ/mol
- NC(N)(S)CCN1C[Si]1(N)CS: barrier 174 ± 4 kJ/mol; ΔE = -103 ± 4 kJ/mol  (addition)
- C[C@@H](N1C[Si@]1(N)CS)C(N)(N)S: barrier 194 ± 4 kJ/mol; ΔE = -108 ± 4 kJ/mol  (addition)
- NC(N)(S)[C@@H](CS)C[Si@]1(N)CN1: barrier 238 ± 4 kJ/mol; ΔE = -106 ± 4 kJ/mol
- NC(N)(S)CC[C@@H](S)[Si@]1(N)CN1: barrier 336 ± 4 kJ/mol; ΔE = -108 ± 4 kJ/mol  (addition)